Lowest calculated barriers found (electronic energies, gas phase; relative to separate molecules; ±0.9 kcal/mol)

O=C=C(F)OC1=CCO1
  C=CC(=O)OC(F)=C=O   Ea = 21.9 kcal/mol; energy change -41.8 kcal/mol
CC#CC(=O)Br.S=C1CSCO1
  CC1=C=C(Br)OC2(CSCO2)S1   Ea = 22.0 kcal/mol; energy change 9.7 kcal/mol
  CC(=C=C(O)Br)C1OC(=S)CS1   Ea = 71.3 kcal/mol; energy change -9.4 kcal/mol